[4+2] cycloaddition, calculated barrier and reaction energy (electronic energies, gas phase; relative to separate molecules; closed-shell steps only; from a machine-learned potential)

barrier, reaction energy in kcal/mol
C=C1C(=C)C1C.CN1CC(F)=N1 | C[C@H]1C2=C1C[C@@]1(F)CN(C)N1C2 | 26.2 ± 0.8 | -22.7 ± 0.9
N/C=C/C=C/P.O=C(Cl)C1CN1 | N[C@H]1C=C[C@@H](P)[C@@](Cl)([C@@H]2CN2)O1 | 17.8 ± 0.8 | -16.2 ± 0.8
C#C/N=C\C.NOc1nc(=O)oo1 | C/C=N\C1=CC2(ON)N=C(OO2)O1 | 56.9 ± 0.9 | 39.4 ± 0.9
C#CC(=O)C=C.O=C=C1N=N1 | C#CC(=O)C1CN2N=C2C1=O | 14.9 ± 0.8 | -27.9 ± 0.8
C=C/C=C/SN.CC(C)=C(S)Cl | CC1(C)[C@H](SN)C=CC[C@@]1(S)Cl | 27.7 ± 0.8 | -38.2 ± 0.8
N/C=C/C=C/P.O=C(Cl)C1CN1 | N[C@H]1C=C[C@@H](P)O[C@]1(Cl)[C@@H]1CN1 | 28.9 ± 0.8 | -10.2 ± 0.8
FC(F)=C=C=S.N=CCSCO | OCSCC1NSC#CC1(F)F | 24.8 ± 0.8 | 0.3 ± 0.8
Cc1ncoc1Cl.O=C=C1C=NO1 | C[C@]12N=CO[C@@]1(Cl)N1C=C(O1)C2=O | 32.1 ± 1.0 | 11.9 ± 0.9
CO/C=C\CO.O=c1oocc1Br | CO[C@H]1OC2=C(Br)[C@H](OO2)[C@H]1CO | 50.7 ± 0.9 | 44.5 ± 0.9
BrC#CC1NO1.C=N/C(O)=C\Br | OC1=NCC([C@H]2NO2)=C(Br)[C@H]1Br | 19.1 ± 0.9 | -85.0 ± 0.8
N/C=C/C=C/P.O=C(Cl)C1CN1 | N[C@H]1C=C[C@@H](P)O[C@@]1(Cl)[C@H]1CN1 | 29.7 ± 0.8 | -9.8 ± 0.8
C=C(C)C#N.C=C(CF)ON | CC1=C=NC(CF)(ON)CC1 | 34.7 ± 2.1 | 12.5 ± 0.8